Calculated reaction energies (gas phase, no zero-point energy; products apart; closed-shell steps only)

reaction, reaction energy (kJ/mol)
OC(O)Cc1ccccc1>>O.O=CCc1ccccc1  51 ± 2
OC(O)Cc1ccccc1>>C=C1C=CC=CC1.O=CO  143 ± 2
OC(O)Cc1ccccc1>>O.O/C=C/c1ccccc1  75 ± 2
OC(O)Cc1ccccc1>>Cc1ccccc1.O=CO  9 ± 2
OC(O)Cc1ccccc1>>O[C@@H]1C[C@@H]2C=CC=C[C@H]2O1  135 ± 2
OC(O)Cc1ccccc1>>OC1(O)CC12C=CCC=C2  182 ± 2
N#Cc1ccc(C(O)(O)Cc2cccs2)cc1>>N#CC1=C[C@@H]2C3=C[C@H]1[C@@H]1C=CS[C@]21CC3(O)O  194 ± 5
N#Cc1ccc(C(O)(O)Cc2cccs2)cc1>>N#Cc1ccccc1.O=C(O)Cc1cccs1  12 ± 5
N#Cc1ccc(CC(O)O)cc1>>N#Cc1ccc(CC=O)cc1.O  54 ± 4
N#Cc1ccc(CC(O)O)cc1>>Cc1ccc(C#N)cc1.O=CO  7 ± 4
N#Cc1ccc(CC(O)O)cc1>>N#CC1=CC[C@@]2(C=C1)C[C@@H](O)O2  174 ± 4
N#Cc1ccc(CC(O)O)cc1>>N#CC1=CC=C2C[C@@H](O)O[C@H]2C1  102 ± 4
N#Cc1ccc(CC(O)O)cc1>>N#CC1=CC=C2C[C@@H](O)O[C@@H]2C1  100 ± 4
OC(O)Cc1ccco1>>C=C1CC=CO1.O=CO  81 ± 2
OC(O)Cc1ccco1>>O.O=CCc1ccco1  52 ± 2
OC(O)Cc1ccco1>>C=C1C=CCO1.O=CO  71 ± 2
OC(O)Cc1ccco1>>O.O/C=C/c1ccco1  69 ± 2
OC(O)Cc1ccco1>>O[C@@H]1C[C@@H]2OC=C[C@H]2O1  134 ± 2
OC(O)Cc1ccco1>>Cc1ccco1.O=CO  4 ± 2
OC(O)Cc1ccco1>>OC1(O)CC12C=CCO2  144 ± 2
OC(O)Cc1ccco1>>OC(O)/C=C1/C=CCO1  68 ± 2